Easiest reactions found, calculated (gas phase, no zero-point energy; products apart; from a machine-learned potential, ±0.8 kcal/mol)

reaction, reaction energy, barrier (kcal/mol)
C/C(=C/O)C(S)(ON)C(=N)Br >> C/C(=C/O)C(=S)C(=N)Br.NO  4.8  34.7